Calculated reactions (gas phase, no zero-point energy; relative to separate molecules; closed-shell steps only; from a machine-learned potential)

**CC#C/N=C\CN(C)C**

| product | barrier (kcal/mol) | kind |
|---|---|---|
| CC1=[C-]N=CC[N+]1(C)C | 38.0 ± 0.6 | ring closure (ring of 6) |

**C=C1CCSCC1F**

| product | barrier (kcal/mol) | kind |
|---|---|---|
| C=C1C=CSCC1.F | 59.5 ± 0.6 | loss of hydrogen fluoride |
| C=C1CCSC1CF | 63.4 ± 0.6 |  |
| FCC1=CCSCC1 | 65.1 ± 0.6 | [1,3] shift of a group |
| C=CC(=C)C(F)CS | 78.2 ± 0.6 |  |
| C=C(F)C(=C)CCS | 80.7 ± 2.1 |  |
| C=C(F)C1CCSC1 | 101.8 ± 0.6 |  |

**C[BH2-]N(C#[NH+])CN(C)C**

| product | barrier (kcal/mol) | kind |
|---|---|---|
| CBN(C=N)CN(C)C | 15.6 ± 0.6 | [1,3] hydrogen shift |
| C=[N+](C)CN([BH2-]C)C=N | 44.4 ± 0.7 | [1,5] hydrogen shift |

**CC(F)SN=C=C=O**

| product | barrier (kcal/mol) | kind |
|---|---|---|
| CC(F)=S.N#CC=O | 19.8 ± 0.6 |  |
| C=CF.O=C=CN=S | 43.8 ± 2.1 |  |
| CC(F)C(=C=O)N=S | 51.8 ± 0.6 | [1,3] shift of a group |
| C=CSN=C=C=O.F | 60.7 ± 0.6 | loss of hydrogen fluoride |

**CC(O)/C=C/S.NC(N)F**

| product | barrier (kcal/mol) | kind |
|---|---|---|
| CC(O)/C=C/S.F.N=CN | 48.7 ± 0.7 | loss of hydrogen fluoride |

**F[B-](F)(F)/[NH+]=C/Cc1cccs1**

| product | barrier (kcal/mol) | kind |
|---|---|---|
| FB(F)NC(F)Cc1cccs1 | 43.5 ± 0.8 | [1,3] shift of a group |
| F[B-](F)(F)[N+]1=CCC12CC=CS2 | 66.7 ± 0.9 |  |
| F[B-](F)(F)[NH+]1C2C=CC3(CC13)S2 | 72.1 ± 0.8 |  |
| F[B-](F)(F)[N+]1=CC[C@@H]2SC=C[C@H]21 | 75.1 ± 0.8 |  |
| F[B-](F)(F)[NH2+]/C=C/c1cccs1 | 85.2 ± 0.8 | [1,3] hydrogen shift |

**C[C@@H](O)[C@@]1(C)OBSN1C**

| product | barrier (kcal/mol) | kind |
|---|---|---|
| C/C(O)=C(\C)N(C)SBO | 47.9 ± 0.7 |  |
| C=N[C@](C)(OBS)[C@@H](C)O | 88.2 ± 0.7 |  |
| CNSBO/C(C)=C(\C)O | 88.9 ± 0.7 |  |
| CC1OBSN1C.CC=O | 96.7 ± 0.7 | loss of acetaldehyde |

**C[C@@H]1O[C@H]1N=O**

| product | barrier (kcal/mol) | kind |
|---|---|---|
| C#[N+][O-].CC=O | 29.0 ± 2.0 | retro-[2+1] cycloaddition |
| CC1OC=NO1 | 41.0 ± 2.0 | [1,3] shift of a group |
| CC1O/C1=N/O | 62.6 ± 0.5 | [1,3] hydrogen shift |
| C=CC(O)N=O | 63.8 ± 0.4 |  |